c1coc(-c2ccncc2)c1 with 9 partners: lowest calculated barriers found (gas phase, no zero-point energy; relative to separate molecules; ±0.9 kcal/mol)

| partner | products | barrier (kcal/mol) | reaction energy (kcal/mol) |
|---|---|---|---|
| hydroxyborane | OB[C@@H]1C=C[C@@H](c2ccncc2)O1 | 35.1 | -9.3 |
| methanethiol | CSC1C=C(c2ccncc2)OC1 | 44.4 | -5.9 |
| hydrogen bromide | BrC1(c2ccncc2)C=CCO1 | 21.3 | 1.7 |
| 1,3-butadiene | C1=CC[C@H]2C(c3ccco3)=CC=N[C@H]2C1 | 34.7 | -14.3 |
| isoprene | C=C(C)[C@@H]1C[C@H]2C=NC=CC2=C2OC=C[C@H]21 | 37.2 | 7.3 |
| dimethylborane | CB(C)C1C=NCC=C1c1ccco1 | 32.0 | -2.7 |
| formic acid | O[C@@H]1O[C@H]2C=C[C@]1(c1ccncc1)O2 | 39.7 | 20.7 |
| silane | [SiH3]C1C=C(c2ccco2)CC=N1 | 44.6 | 1.7 |
| hydrogen chloride | ClC1C=C(c2ccncc2)OC1 | 33.3 | -0.3 |